[3,3] sigmatropic shift: 12 computed examples (electronic energies, gas phase; closed-shell steps only)

barrier in kcal/mol
C=CN(O)C=C=O | C#COC/C=N/O | 50 ± 1
CC#CN(C)C(C)C(C)=C=O | C/C=C(/C)C(=O)C(C)=C=NC | 32 ± 1
CC#CSCC1=CC1 | C=C1CC1C(C)=C=S | 18 ± 1
C=N[C@@]1(Cl)NC(C)=N[C@@H]1C | C/C=N\C1(C)CN=C(Cl)N1 | 74 ± 1
O=C=NC1C=CO1 | N#COC1C=CO1 | 54 ± 1
C=NC(=C)OC(=C)N | C=C=NCCC(N)=O | 24 ± 1
C=N[C@@]1(Cl)NC(C)=N[C@@H]1C | CC(=N)N1CN=C(Cl)C1C | 54 ± 1
COC(OC(C)=O)c1ccccc1 | CO/C=C1\C=CC=CC1OC(C)=O | 49 ± 1
CC1(N=O)CN=NSC1=S | C=NN1ON=C(C)C(=S)S1 | 52 ± 2
C=C(Br)C(=O)N=C=C=S | N#CC(=S)CC(Br)=C=O | 23 ± 2
C=CC(C)O/N=C(\Cl)C(O)=S | C/C=C/CC(Cl)(N=O)C(O)=S | 39 ± 1
COC(OC(C)=O)c1ccccc1 | CO/C=C1/C=CC=CC1OC(C)=O | 50 ± 1